Easiest computed reactions found for C#CC/C=C/O, by partner (electronic energies, gas phase; reactants and products apart; closed-shell steps only)

| partner | products | barrier (kcal/mol) | reaction energy (kcal/mol) |
|---|---|---|---|
| ozone | C#CC[C@@H]1OOO[C@H]1O | 0.4 ± 0.4 | -61.8 ± 0.4 |
| dimethylborane | C#CCC(CO)B(C)C | 3.0 ± 0.6 | -29.1 ± 0.6 |
| formonitrile oxide | C#CC[C@@H]1C=NO[C@H]1O | 12.1 ± 0.7 | -50.8 ± 0.6 |
| hydrogen bromide | C#CCCC(O)Br | 20.9 ± 0.5 | -22.5 ± 0.5 |
| hydrazoic acid | O/C=C/Cc1c[nH]nn1 | 21.3 ± 0.6 | -65.2 ± 0.7 |
| isoprene | C#CCC(C=O)C(C)(C)C=C | 26.6 ± 0.5 | -25.9 ± 0.4 |
| hydrogen fluoride | C=C1CC1C=O.F | 33.0 ± 0.6 | -6.3 ± 0.5 |
| aniline | C=C(C/C=C/O)C1C=CC=CC1=N | 39.9 ± 0.9 | -10.1 ± 0.9 |
| methanethiol | C#CCCC(O)SC | 43.2 ± 0.6 | -24.2 ± 0.6 |
| phosphine | C#CCCC(O)P | 45.4 ± 2.1 | -21.1 ± 0.5 |
| dimethylamine | C#CCCC(O)N(C)C | 46.6 ± 0.6 | -24.3 ± 0.6 |
| ammonia | C=C1C[C@@H]1[C@H](N)O | 56.8 ± 0.5 | -14.5 ± 0.5 |